Computed activation energies (gas phase, no zero-point energy; relative to separate molecules; ±0.9 kcal/mol)

reactant: N=C=NCc1c[cH:2]cc[cH:1]1.[CH:3]#[N:4]
product: N=C=NCC1=C[C@H:2]2C=C[C@@H:1]1[CH:3]=[N:4]2
bonds: formed C1–C3, C2–N4
barrier: 43.8 kcal/mol

reactant: N#[CH:3].N=C=NCc1c[cH:2]cc[cH:1]1
product: N#[C:3][CH:1]1C=C[CH2:2]C=C1CN=C=N
bonds: broken C3–H4; formed C1–C3, C2–H4
barrier: 53.0 kcal/mol

reactant: N=C=N[CH2:1]c1ccccc1.[CH:2]#[N:3]
product: N=C=N[CH:1](c1ccccc1)[CH:2]=[NH:3]
bonds: broken C1–H4; formed C1–C2, H4–N3
barrier: 90.0 kcal/mol

reactant: N=C=NCc1[cH:1]ccc[cH:2]1.[CH:3]#[N:4]
product: N=C=NCC1=[C:2]=CC=C[CH:1]1[CH:3]=[NH:4]
bonds: broken C2–H5; formed C1–C3, H5–N4
barrier: 102.8 kcal/mol